Substituent effects on [R]C1CS1 with acetaldehyde enolate, calculated (gas phase, no zero-point energy; relative to the pair in contact; lowest routes found; ±3 kJ/mol)

R = chloro: C=C[O-].ClC1CS1 → C=COCC([S-])Cl

R,barrier relative to R = H / kJ/mol,reaction energy / kJ/mol
cyclobutyl,-6,-61
formyl,0,-73
H,0,-56
hydroxy,0,-84
chloro,0,-87
trifluoromethoxy,+2,-87
acetoxy,+3,-81
trifluoromethyl,+6,-70
isopropyl,+8,-47
4-pyridyl,+8,-54
cyclopropyl,+8,-46
methoxymethyl,+10,-44
dimethylphosphino,+11,-54
trimethylsilyl,+13,-42
2-thienyl,+14,-55
dihydroxyboryl,+14,-38
acetyl,+15,-69
methylsulfinyl,+23,-72
dimethylamino,+25,-40
(R = H: 34 kJ/mol)